Substituent effects on [R]C1C=CCC1 with acetic acid (addition), calculated (gas phase, electronic energies; relative to separate molecules; lowest routes found; machine-learned potential)

R = cyclopropyl: C1=CC(C2CC2)CC1.CC(=O)O → CC(=O)O[C@H]1CC[C@H](C2CC2)C1

| R | barrier (eV) | reaction energy (eV) |
|---|---|---|
| H | 1.41 ± 0.02 | -0.67 ± 0.02 |
| ethyl | 1.41 ± 0.02 | -0.68 ± 0.02 |
| vinyl | 1.43 ± 0.02 | -0.68 ± 0.02 |
| cyclopropyl | 1.48 ± 0.02 | -0.63 ± 0.02 |
| 4-fluorophenyl | 1.58 ± 0.05 | -0.65 ± 0.05 |
| methylthio | 1.61 ± 0.03 | -0.63 ± 0.03 |